Addition, calculated (gas phase, no zero-point energy; relative to separate molecules; closed-shell steps only; machine-learned potential, ±0.6 kcal/mol)

barrier in kcal/mol
Br.C#C/C=C/[N+](=O)[O-]>>C#CC(Br)/C=[N+](/[O-])O  13.4
F.O=[N+]([O-])/C=C\Br>>[O-]/[N+](O)=C/C(F)Br  29.6
F.O=[N+]([O-])/C=C\Br>>O=[N+]([O-])C(F)CBr  58.3
C=C[N+](=O)[O-].CS>>CSC/C=[N+](/[O-])O  18.8
C=[N+]=[N-].N#CC/C=C/[N+](=O)[O-]>>C=[N+]=NC(=[N-])C/C=C/[N+](=O)[O-]  38.1
O.O=[N+]([O-])/C=C/CCO>>[O-][N+](O)(O)/C=C/CCO  55.1
Br.O=[N+]([O-])/C=C/Cl>>ON(/C=C/Cl)OBr  23.7
CC(C)(C)/C=C/[N+](=O)[O-].FB(F)F>>CC(C)(C)C=C=[N+](O)O[B-](F)(F)F  60.5
CS.O=[N+]([O-])/C=C\CCl>>[O-]/[N+](O)=C/C(CS)CCl  53.4
CC[SiH2]CCl.Oc1cs[nH]c1=S>>CC[SiH](CCl)[NH+]1SC=C(O)C1[S-]  44.0